Loss of ethylene: 10 computed examples (gas phase, no zero-point energy; products apart; closed-shell steps only; ±3 kJ/mol)

reaction energy in kJ/mol
C=CSCCF | C=C.FCC=S | 110
CCOC(C)(N)Cl | C=C.CC(N)(O)Cl | 75
CCC#C[SiH]1CC=CC1 | C#C[SiH]1CC=CC1.C=C | 130
C=C(/N=C\C(CC)OC)NC | C=C.C=C(NC)N/C=C\OC | 108
CCCOC(C)NCC | C=C.CCCOC(C)N | 83
CCOC(C)(N)C(C)=O | C=C.CC(=O)C(C)(N)O | 64
CCOCCC(=N)O | C=C.N=C(O)CCO | 75
O=C=CN1CCN1 | C=C.O=C1C=NN1 | 28
CCSC=C=C(C)Cl | C/C(Cl)=C\C=S.C=C | 41
CCC(C)(CC)C(C)C=S | C=C.CC[C@H](C)[C@@H](C)C=S | 101